[R]CN=C with hydrogen fluoride (addition): computed barriers for 10 substituents R (electronic energies, gas phase; relative to separate molecules; lowest routes found)

R = cyanomethyl: C=NCCC#N.F → N#CCCNCF

barrier, kJ/mol
C=NCB(O)O.F → OB(O)CNCF: 67 ± 2
C=NCc1ccc(Cl)cc1.F → FCNCc1ccc(Cl)cc1: 114 ± 3
C=NCC(=C)C.F → C=C(C)CNCF: 115 ± 2
C=NCCC(C)=O.F → CC(=O)CCNCF: 118 ± 2
C=NC.F → CNCF: 124 ± 1
C=NCO.F → OCNCF: 126 ± 2
C=NCCC#N.F → N#CCCNCF: 129 ± 2
C=NCC(=O)O.F → O=C(O)CNCF: 135 ± 2
C=NCC1CO1.F → FCNCC1CO1: 137 ± 2
C=NCC#N.F → N#CCNCF: 149 ± 2